Calculated relative energies of isomers, kJ/mol (gas phase, electronic energies; best shapes found; ±3 kJ/mol)

COCCCC(C)(Br)/N=C\Cl < COCCC(C)(CBr)/N=C\Cl < COCCC/C(C)=N/C(Cl)Br
0, 8, 14

C#CCC(=C/C)/C=N/CC < C#CC/C(C=C)=C/NCC < C=CC1(/C=N/CC)CC1=C < C#CC/C(=C/N1CC1)CC
0, 22, 35, 96

CCC1NC(=O)CC1=S < NC1CCC(=O)CC1=S < O[C@]12CC[C@H](N1)C(=S)C2 < O=C1CC[C@H]2N[C@@]2(S)C1 < CCC(=O)CC(=S)C=N
0, 44, 64, 99, 108

C[C@@](CN)(CC=O)[C@H](N)O < C[C@]1([C@H](N)O)CCONC1 < C=C[C@@](C)(CNO)[C@H](N)O
0, 133, 195